[1,5] shift of a group, calculated (electronic energies, gas phase; closed-shell steps only; from a machine-learned potential)

(reaction energy, barrier; kJ/mol)
O=C1C(Br)=NC2=C(CCl)OC12>>C=C1O[C@H]2C(=O)[C@](Cl)(Br)N=C12  -12 ± 3  174 ± 3
CC1C=C(C(=N)N)C=N1>>Cn1ccc(C(=N)N)c1  -42 ± 3  226 ± 3
Oc1cs[nH]c1=S>>O/C(C=S)=C1/NS1  213 ± 2  255 ± 2
C=C1CSC(C)=C1N>>CC(=S)C(N)=C1CC1  131 ± 2  261 ± 3
C=C1CNC(S)=C1C>>CC(C(=N)S)=C1CC1  105 ± 2  267 ± 2
C=C1COC(C(C)=O)=C1O>>CC(=O)C(=O)C(O)=C1CC1  98 ± 2  287 ± 2
FCC#CC=C=S>>C=C=C=CC(F)=S  -21 ± 2  313 ± 2
C[N+](C)=CC([SiH3])CN>>C/N=C\C([SiH3])C[NH2+]C  69 ± 2  369 ± 2
OC1=C=C(F)OC=C1O>>OC1=C(O)C(F)OC#C1  221 ± 3  418 ± 3
C=C1COC(C(C)=O)=C1O>>C=C=C(O)C1=C(C)OCO1  177 ± 2  419 ± 9